Calculated relative energies of isomers, kJ/mol (electronic energies, gas phase; best shapes found; machine-learned potential, ±3 kJ/mol)

isomer,energy
CNC1=N[Si@@H](Cl)[C@](C)(O)C1,0
C/N=C1\C[C@@](C)(O)[Si@H](Cl)N1,8
CN/C(C)=N/[SiH](Cl)C(C)=O,17
CN=C=N[SiH](Cl)C(C)(C)O,41

isomer,energy
C[SiH2]C(O)C(N)=O,0
C[SiH2]C(O)C(=N)O,56
C[SiH2][C@@H]1O[C@]1(N)O,139

isomer,energy
NC1=CNCNC1=O,0
C=N/C=C(/N)C(N)=O,22
NC1=CNCN=C1O,51
C=NC(=O)C(N)C=N,110
NC1=C[NH2+]CN=C1[O-],162

isomer,energy
CNC1=CC[SiH2]C1(C)Cl,0
C=C1[SiH2][C@@](C)(Cl)[C@@H]1NC,118
C#C[C@@H](NC)[C@@](C)([SiH3])Cl,185

isomer,energy
C=C(C)CCB1OC1C,0
C=C1CCB(C)COC1,45
C=C(C)CCB(C)C=O,59
CB(C=O)CC1(C)CC1,88

isomer,energy
CC=C=C(CF)C(=O)F,0
C=C(C#CC)C(O)(F)F,27
CC#C/C(CF)=C(/O)F,77
C/C=C1\C(=C(\O)F)C1F,160